Calculated reaction path (electronic energies, gas phase; ±0.03 eV)

CC(Br)OCON → NOCOCCBr

Reactant (Å):
C 2.2 -0.9 -0.3
C 1.2 -0.2 0.5
Br 1.9 1.6 0.9
O -0.0 -0.2 -0.1
C -1.1 0.2 0.7
O -2.3 -0.0 0.1
N -2.4 1.0 -1.0
H 1.8 -2.0 -0.5
H 2.3 -0.4 -1.3
H 3.2 -1.0 0.1
H 1.1 -0.6 1.5
H -1.0 1.3 0.9
H -1.1 -0.4 1.6
H -3.4 1.1 -1.1
H -2.1 0.5 -1.8

Transition state (Å), 2.97 eV above it:
C 2.3 -0.6 -0.2
C 1.1 -0.4 0.5
Br 3.1 1.9 0.3
O 0.0 0.1 -0.1
C -1.2 0.2 0.7
O -2.3 -0.3 -0.1
N -2.6 0.8 -1.0
H 1.5 -1.7 -0.1
H 2.3 -0.3 -1.2
H 3.1 -0.9 0.4
H 1.0 -0.7 1.5
H -1.3 1.2 1.0
H -1.1 -0.5 1.5
H -3.6 0.7 -1.0
H -2.3 0.5 -1.9

Product (Å), at 0.18 eV:
C 2.3 -0.1 -0.3
C 1.0 -0.4 0.3
Br 3.2 1.3 0.7
O 0.1 0.7 0.2
C -1.1 0.5 0.8
O -1.9 -0.4 0.2
N -2.4 0.1 -1.0
H 0.5 -1.3 -0.2
H 2.2 0.3 -1.3
H 2.9 -1.0 -0.3
H 1.1 -0.7 1.4
H -1.6 1.5 0.8
H -1.0 0.2 1.9
H -3.3 -0.4 -1.1
H -1.8 -0.2 -1.7

Bond lengths, start to saddle to product (Å; atoms in order): C1–H8 1.09, 1.33, 2.12; C2–Br3 2.00, 3.10, 2.86; C1–Br3 2.86, 2.62, 1.94; C2–H8 2.12, 1.44, 1.10


C=C(F)C(C)(NOC)OC → C=O.CON/C(C)=C(/C)F (loss of formaldehyde)

Reactant (Å):
C 0.9 -0.5 -1.8
C 0.7 0.3 -0.9
F 1.5 1.4 -0.7
C -0.4 0.2 0.2
C -1.4 -0.8 -0.1
N 0.2 0.1 1.5
O 0.7 -1.2 1.6
C 2.1 -1.2 1.9
O -1.0 1.5 0.3
C -1.7 2.0 -0.9
H 1.8 -0.4 -2.5
H 0.3 -1.4 -2.0
H -1.8 -0.7 -1.1
H -2.2 -0.8 0.6
H -1.0 -1.8 -0.0
H -0.5 0.2 2.2
H 2.4 -2.2 1.9
H 2.3 -0.7 2.8
H 2.6 -0.6 1.1
H -1.0 2.0 -1.7
H -1.9 3.0 -0.6
H -2.6 1.4 -1.1

Transition state (Å), 2.21 eV above it:
C 0.3 0.4 -2.2
C 0.7 0.3 -0.9
F 1.7 1.1 -0.6
C -0.1 -0.2 0.1
C -1.1 -1.3 -0.1
N 0.4 0.1 1.5
O 0.7 -1.2 2.1
C 2.0 -1.2 2.4
O -1.3 1.3 0.1
C -1.7 1.8 -1.0
H 0.9 1.0 -2.9
H -0.3 -0.4 -2.6
H -1.5 -1.2 -1.1
H -1.8 -1.2 0.7
H -0.5 -2.2 -0.0
H -0.5 0.4 2.0
H 2.2 -2.2 2.8
H 2.2 -0.4 3.2
H 2.7 -1.0 1.6
H -0.8 1.3 -1.9
H -1.4 2.9 -1.2
H -2.6 1.5 -1.5

Product (Å), at 0.23 eV:
C 0.2 0.1 -2.6
C 0.4 0.3 -1.1
F 1.2 1.3 -0.8
C -0.2 -0.4 -0.1
C -1.1 -1.5 -0.2
N 0.2 0.0 1.3
O 0.9 -1.1 1.9
C 2.3 -0.7 1.8
O -2.5 1.5 1.2
C -1.8 2.3 0.6
H 1.1 -0.1 -3.0
H -0.5 -0.7 -2.8
H -1.3 -1.9 -1.2
H -2.1 -1.2 0.2
H -0.8 -2.4 0.4
H -0.7 0.0 1.8
H 2.8 -1.6 2.3
H 2.5 0.2 2.3
H 2.6 -0.6 0.8
H -0.2 1.0 -3.0
H -0.7 2.4 0.9
H -2.2 2.9 -0.2

Changing bonds at start, saddle and product (Å; atoms numbered as listed): C4–O9 1.41, 1.94, 3.23; C10–H20 1.09, 1.33, 4.16; C1–H20 3.19, 1.40, 1.09